[R]C(=O)C1CC1: calculated barriers for 18 substituents R (gas phase, no zero-point energy; closed-shell steps only; lowest routes found; machine-learned potential, ±0.8 kcal/mol)

R = dihydroxyboryl: O=C(B(O)O)C1CC1 → C=C/C=C(\O)B(O)O

| R | barrier relative to R = H (kcal/mol) | reaction energy (kcal/mol) |
|---|---|---|
| 4-methoxyphenyl | +1.3 | +3.9 |
| cyano | -0.2 | -1.2 |
| carbamoyl | +0.7 | -1.1 |
| trifluoromethyl | +0.4 | +0.3 |
| hydroxymethyl | +4.1 | +6.5 |
| H | 0.0 | +1.2 |
| dimethylamino | +6.0 | +14.3 |
| bromo | +7.9 | +11.9 |
| dihydroxyboryl | -2.0 | -3.4 |
| chloromethyl | +0.8 | +1.1 |
| isopropenyl | +1.5 | +1.9 |
| trifluoromethoxy | +10.6 | +16.4 |
| cyanomethyl | +0.4 | +2.4 |
| 4-pyridyl | +0.6 | +1.9 |
| methoxycarbonyl | +0.3 | -6.7 |
| 4-chlorophenyl | +1.0 | +3.0 |
| formyl | +0.1 | -7.8 |
| chloro | +8.1 | +11.4 |
(R = H: 63.2 kcal/mol)